Lowest calculated barriers found (gas phase, no zero-point energy; products apart; closed-shell steps only; ±3 kJ/mol)

Start: C/C=C/C(C=O)c1ccc(C)cc1
* C=C[C@@H]1[C@@H](C=O)[C@]12C=CC(C)=CC2, barrier 332 kJ/mol, ΔE 154 kJ/mol

Start: NC(=O)/C=C/C(O)C=O
* N=C(O)/C=C/C(O)C=O, barrier 190 kJ/mol, ΔE 46 kJ/mol
* N/C(O)=C/[C@@H]1O[C@H]1C=O, barrier 233 kJ/mol, ΔE 130 kJ/mol
* NC(=O)/C=C/[C@@H]1O[C@H]1O, barrier 240 kJ/mol, ΔE 67 kJ/mol
* NC(=O)/C=C/C=O.[C-]#[O+].[H][H], barrier 283 kJ/mol, ΔE 112 kJ/mol
* N/C(O)=C/C=C(/O)C=O, barrier 291 kJ/mol, ΔE 47 kJ/mol
* C=CC(O)C=O.N=C=O, barrier 337 kJ/mol, ΔE 79 kJ/mol
* N.O=C=C=CC(O)C=O, barrier 345 kJ/mol, ΔE 223 kJ/mol
* C=O.NC(=O)/C=C/C=O, barrier 439 kJ/mol, ΔE 90 kJ/mol